Computed reactions, easiest found (gas phase, electronic energies; reactants and products apart; from a machine-learned potential, ±1.5 kJ/mol)

Reactant: N#CCBr.O
Product: N=C(O)CBr
Barrier: 226 kJ/mol
Reaction energy: -54 kJ/mol

Reactant: N#CCBr.O
Product: Br.N#CCO
Barrier: 248 kJ/mol
Reaction energy: +30 kJ/mol

Reactant: N#CCBr.O
Product: O/N=C/CBr
Barrier: 376 kJ/mol
Reaction energy: +113 kJ/mol